Easiest reactions found, calculated (gas phase, no zero-point energy; reactants and products apart; closed-shell steps only; machine-learned potential)

Start: CCN1OC(O)=CC(C)O1

| product | reaction energy (kcal/mol) | barrier (kcal/mol) |
|---|---|---|
| C/C=C/C(=O)O.CCN=O | -20 ± 1 | 17 ± 1 |
| CCN(O)OC(C)C=C=O | 11 ± 1 | 51 ± 1 |
| CCN1OC(=O)CC(C)O1 | -20 ± 1 | 56 ± 1 |
| C/C=N/O/C(O)=C\C(C)O | -22 ± 1 | 62 ± 1 |

Start: C/N=C(\N)C(N)(O)C(=N)O

| product | reaction energy (kcal/mol) | barrier (kcal/mol) |
|---|---|---|
| CN/C(N)=C(\N)O.N=C=O | 21 ± 1 | 27 ± 1 |
| C/N=C(\N)C(N)(O)C(N)=O | -14 ± 1 | 38 ± 1 |
| C=NC1(N)[C@](N)(O)[C@@]1(N)O | 42 ± 1 | 70 ± 1 |

Start: C[C@]1(C2C=C2)C[C@H]1Cl

| product | reaction energy (kcal/mol) | barrier (kcal/mol) |
|---|---|---|
| C=CC(C)(Cl)C1C=C1 | -8 ± 1 | 45 ± 1 |
| C/C(=C/Cl)CC1C=C1 | -7 ± 1 | 65 ± 2 |
| C=C(CCCl)C1C=C1 | -7 ± 1 | 66 ± 1 |
| CC(CCCl)=C1C=C1 | -4 ± 1 | 73 ± 2 |
| CC1(C2C=C2)C=C1.Cl | 43 ± 1 | 79 ± 1 |

Start: N=C1COOON1

| product | reaction energy (kcal/mol) | barrier (kcal/mol) |
|---|---|---|
| NC1=NOOOC1 | -10 ± 1 | 45 ± 1 |

Start: C=N[C@]1(Br)C=NO[C@H]1N

| product | reaction energy (kcal/mol) | barrier (kcal/mol) |
|---|---|---|
| C=NC(Br)(C=N)/C=N\O | 16 ± 1 | 55 ± 1 |
| C=NC(Br)(C=N)CN=O | 28 ± 1 | 63 ± 1 |

Start: CC(C)C[C@H]1CO[C@H]1C

| product | reaction energy (kcal/mol) | barrier (kcal/mol) |
|---|---|---|
| C=CCC(C)C.CC=O | 5 ± 1 | 63 ± 1 |
| C/C=C\CC(C)C.C=O | 12 ± 1 | 66 ± 1 |

Start: C=C(CC)N=O.CCOC(=O)Br

| product | reaction energy (kcal/mol) | barrier (kcal/mol) |
|---|---|---|
| CCOC/C(CC)=N\OC(=O)Br | -20 ± 1 | 45 ± 1 |

Start: CO/N=C(\C=O)CCNS

| product | reaction energy (kcal/mol) | barrier (kcal/mol) |
|---|---|---|
| CO/N=C/CC[NH+]([S-])C=O | 6 ± 1 | 50 ± 1 |
| CO/C=C(/CCNS)N=O | 20 ± 1 | 74 ± 1 |

Start: CP(C)C(N)(O)CCCO

| product | reaction energy (kcal/mol) | barrier (kcal/mol) |
|---|---|---|
| CP(C)C(=O)CCCO.N | 7 ± 1 | 42 ± 1 |
| CP(C)C(=N)CCCO.O | 13 ± 1 | 52 ± 1 |
| CP(C)/C(N)=C/CCO.O | 14 ± 1 | 56 ± 1 |
| CPC.NC(=O)CCCO | -2 ± 1 | 63 ± 1 |
| CP(C)(N)=C(O)CCCO | 30 ± 1 | 78 ± 1 |
| CCCO.CP(C)C(N)=O | -1 ± 1 | 83 ± 1 |
| CCCO.CP(C)C(=N)O | 11 ± 1 | 99 ± 1 |

Start: CC1(C(=O)O)OCNC=C1F

| product | reaction energy (kcal/mol) | barrier (kcal/mol) |
|---|---|---|
| C=N/C=C(/F)C(C)(O)C(=O)O | 8 ± 1 | 59 ± 1 |
| CC1=C(F)C=NCO1.O=CO | 17 ± 1 | 66 ± 1 |
| CC12OCN(C=C1F)C2(O)O | 28 ± 1 | 74 ± 1 |
| CC1OCNC=C1F.O=C=O | -8 ± 1 | 78 ± 1 |
| CC1(C(=O)O)C#CNCO1.F | 66 ± 1 | 95 ± 1 |

Start: CCC/C(F)=C1/CS1

| product | reaction energy (kcal/mol) | barrier (kcal/mol) |
|---|---|---|
| C=C1SC1(F)CCC | -2 ± 1 | 36 ± 2 |
| C=C.C=C(F)C1CS1 | 18 ± 1 | 58 ± 1 |
| CCCC(F)=C=CS | 8 ± 1 | 64 ± 2 |
| CCC=C=C1CS1.F | 25 ± 1 | 73 ± 1 |

Start: COC1=C(N)C1F

| product | reaction energy (kcal/mol) | barrier (kcal/mol) |
|---|---|---|
| COC1=CC1=N.F | 11 ± 1 | 28 ± 1 |
| CF.NC1=CC1=O | -5 ± 1 | 65 ± 1 |
| COC(=C=N)CF | -13 ± 1 | 86 ± 1 |
| COC1=C(F)C1=N.[H][H] | 40 ± 1 | 89 ± 1 |